Isomers by computed energy, kJ/mol (gas phase, electronic energies; best shapes found; from a machine-learned potential)

isomer,energy
C[C@@]1(N)S[C@@H]1CP,0
C/C(N)=C(\S)CP,6 ± 2
C[C@@H](N)[C@]1(S)CP1,15 ± 2
C=C(S)C(C)(N)P,42 ± 2

isomer,energy
C#CC(=O)CC=C=O,0
O=C1C=CC2=C1CO2,40 ± 1
O=C1CC=C2OC=C12,49 ± 1
O=CC1=C=CCC1=O,87 ± 1
OC1=C2[C@@H]3O[C@]23C=C1,131 ± 1

isomer,energy
CN(N)C1C(=O)NC1=O,0
CN(N)C(=C=O)C(N)=O,32 ± 3
CN(N)C1C(=O)N=C1O,84 ± 3

isomer,energy
CC1CCC(=S)N1,0
CC1CC=C(S)N1,85 ± 2
C=CCCC(=N)S,122 ± 2
C[C@@H]1C[C@H]1C(=N)S,131 ± 2
C=CC/C=C(\N)S,141 ± 2
CC1CC=C([S-])[NH2+]1,142 ± 2
C=C/C(S)=[NH+]/[CH-]C,248 ± 2

isomer,energy
CCN/N=C(\N)CCl,0
CCNNC(=N)CCl,25 ± 2
CCNN/C(N)=C\Cl,62 ± 2

isomer,energy
O=CC(=S)C(=S)CO,0
O=CC(=S)OCC=S,3 ± 2
O=CC1(S)OCC1=S,51 ± 2
O[C@@H]1S[C@]12OCC2=S,59 ± 2
O=C[C@@]12OC[C@]1(S)S2,67 ± 2
O/C=C(/S)OC=C=S,102 ± 2
[OH+]=CC1(S)OC=C1[S-],224 ± 9

isomer,energy
N=C=CC1=NC(=O)C1,0
C=C(C#CN)N=C=O,5 ± 2
N=C=C=C1CC(=O)N1,29 ± 2
NC#CC1=NC(=O)C1,60 ± 2

isomer,energy
NC1=C(CF)OB(O)C1,0
N/C(=C/BO)C(=O)CF,170 ± 3
N=C=CB(O)C(O)CF,175 ± 3
NC1=CB(O)C1(O)CF,175 ± 3
[NH2+]=C1[C@@H]2[B-](O)(O)[C@]12CF,208 ± 3
N=C1CB(O)C1(O)CF,222 ± 3
NC(/C=B\O)=C(\O)CF,302 ± 3

isomer,energy
C=C=COP(=O)([O-])OC,0
C#CCOP(=O)([O-])OC,12 ± 3
COP1(=O)OC=[C-]CO1,112 ± 3
[C-]#CCOP(=O)(O)OC,127 ± 3

isomer,energy
C=C(CC)C(C)CBr,0
C=C(CBr)C(C)CC,0
CC[C@@H]1C[C@]1(C)CBr,19 ± 2